Substituent effects on [R]N(C)C(=O)O (loss of carbon dioxide), computed (gas phase, electronic energies; products apart; lowest routes found; from a machine-learned potential, ±0.6 kcal/mol)

R = chloromethyl: CN(CCl)C(=O)O → CNCCl.O=C=O

R,barrier / kcal/mol,reaction energy / kcal/mol
hydroxy,38,0
methylsulfinyl,42,-2
methoxymethyl,43,4
H,43,6
trimethylsilyl,44,6
chloromethyl,45,1
carboxymethyl,45,5